Calculated reactions (electronic energies, gas phase; relative to separate molecules; closed-shell steps only)

B[C@@H]1OCCC(=C)[C@H]1C
1. C=C1CCOCBC1C; activation energy 165 ± 3 kJ/mol
2. B/C=C(\C)C(=C)CCO; activation energy 317 ± 3 kJ/mol
3. [BH2-]=C[OH+]CCC(=C)C=C; activation energy 322 ± 3 kJ/mol
CC[C@@H](C)C[C@](O)(S)Br
1. Br.CCC(C)CC(=O)S; activation energy 93 ± 3 kJ/mol
2. Br.CCC(C)CC(O)=S; activation energy 98 ± 3 kJ/mol
3. CCC(C)CC(=S)Br.O; activation energy 172 ± 3 kJ/mol
4. CCC(C)CC(=O)Br.S; activation energy 188 ± 3 kJ/mol
5. CCC(C)/C=C(\O)Br.S; activation energy 265 ± 3 kJ/mol
CCCC(F)OCN
1. CCCC=O.NCF; activation energy 223 ± 2 kJ/mol
2. C=N.CCCC(O)F; activation energy 231 ± 2 kJ/mol
3. CC/C=C/OCN.F; activation energy 232 ± 2 kJ/mol
4. CC/C=C\F.NCO; activation energy 340 ± 2 kJ/mol
5. C=O.CCCC(N)F; activation energy 357 ± 2 kJ/mol
C=C=C(Cl)C#N.CC(=N)SP
1. CC(CC#CCl)(NC#N)SP; activation energy 244 ± 3 kJ/mol
C[C@@H]1NCC[C@]1(C)N=O
1. C/C=N/CC/C(C)=N\O; activation energy 94 ± 3 kJ/mol
2. C=CNCC/C(C)=N\O; activation energy 131 ± 3 kJ/mol
3. C/C=N/CC/C(C)=[NH+]/[O-]; activation energy 170 ± 3 kJ/mol
4. C=CC(C)(CCN)N=O; activation energy 302 ± 3 kJ/mol
C=C(C=C=N)CCC
1. CCCC1=CC(=N)C1; activation energy 136 ± 2 kJ/mol
2. C=C.C=C(C)C=C=N; activation energy 247 ± 2 kJ/mol
3. C=C(CCC)C1C=N1; activation energy 266 ± 2 kJ/mol
4. C=C1CCCC1C=N; activation energy 290 ± 9 kJ/mol
CC(=O)C1(N)CN1N
1. CC(=O)C1(N)[CH-]N1[NH3+]; activation energy 266 ± 2 kJ/mol
2. C[C@@]1(O)N[C@@]12CN2N; activation energy 276 ± 2 kJ/mol
3. C=C(O)C1(N)CN1N; activation energy 313 ± 2 kJ/mol
O=C1CC(Cl)=CS1
1. O=C/C=C(/Cl)C=S; activation energy 241 ± 2 kJ/mol
2. O=C1CC1(Cl)C=S; activation energy 244 ± 2 kJ/mol
3. O=C=CC(Cl)C=S; activation energy 247 ± 2 kJ/mol
4. O=C=C/C(Cl)=C\S; activation energy 249 ± 2 kJ/mol
5. Oc1cc(Cl)cs1; activation energy 298 ± 2 kJ/mol
C/C(Cl)=C(\N)Br.C/N=C/C(=O)F
1. CN[C@@H](C(=O)F)[C@](C)(Cl)C(=N)Br; activation energy 101 ± 4 kJ/mol
2. C=C(Cl)[C@@](N)(Br)[C@H](NC)C(=O)F; activation energy 127 ± 4 kJ/mol
3. C=C(Cl)[C@@](N)(Br)[C@@](O)(F)/C=N/C; activation energy 172 ± 4 kJ/mol
4. C/N=C/[C@@H](F)O[C@@](C)(Cl)C(=N)Br; activation energy 223 ± 4 kJ/mol
C1=CNNCN1.FC#CC#CN1NO1
1. ONN=C=C=C=C(F)C1C=NCNN1; activation energy 47 ± 5 kJ/mol
CC1=C(C)C(CN)C1
1. C=C(C)/C(C)=C\CN; activation energy 176 ± 2 kJ/mol
2. C=N.CC1=CCC1C; activation energy 230 ± 2 kJ/mol
3. C=C1CC(C)=C1C.N; activation energy 303 ± 2 kJ/mol
4. C=N.CC1=C(C)CC1; activation energy 432 ± 2 kJ/mol
C/C=C/C(C)OCNCC
1. C/C=C/CC.CCNC=O; activation energy 198 ± 3 kJ/mol
2. CC[C@@H]1[C@@H](C)OCN1CC; activation energy 239 ± 3 kJ/mol
3. C/C=C/C(C)OC.CC=N; activation energy 355 ± 3 kJ/mol